Calculated reactions, lowest barriers found (electronic energies, gas phase; relative to separate molecules; products apart, ions in contact; closed-shell steps only)

**C=N[C@H]1CC[C@@H](F)C1=C**
1. C=NC1CC=CC1=C.F; barrier 61 ± 1 kcal/mol, reaction energy 9 ± 1 kcal/mol  (loss of hydrogen fluoride)
2. C#CC(F)CC/C=N/C; barrier 63 ± 1 kcal/mol, reaction energy 28 ± 1 kcal/mol
3. C=CC(F)/C(C)=C/N=C; barrier 80 ± 2 kcal/mol, reaction energy 12 ± 1 kcal/mol
4. F[C@@H]1CCC2=NCC[C@@H]21; barrier 83 ± 2 kcal/mol, reaction energy -23 ± 1 kcal/mol
5. C=CC(N=C)/C(C)=C/F; barrier 85 ± 2 kcal/mol, reaction energy 17 ± 1 kcal/mol

* * *

**C/C(O)=C(\O)F.Cl[C-]1C2O[S+]12**
1. C[C@](O)(C(=O)F)[C@]1(Cl)COS1; barrier 16 ± 1 kcal/mol, reaction energy -51 ± 1 kcal/mol
2. C=C(O)[C@](O)(F)[C@H]1OS[C@@H]1Cl; barrier 24 ± 1 kcal/mol, reaction energy -35 ± 1 kcal/mol

* * *

**CC/C=C/C(C)=N**
1. CCC1C=C(C)N1; barrier 48 ± 1 kcal/mol, reaction energy 19 ± 1 kcal/mol  (ring closure (ring of 4))
2. C/C(N)=C/C1CC1; barrier 61 ± 1 kcal/mol, reaction energy 12 ± 1 kcal/mol
3. C=C(N)/C=C/CC; barrier 66 ± 1 kcal/mol, reaction energy 4 ± 1 kcal/mol  ([1,3] hydrogen shift)
4. C.CC/C=C/C#N; barrier 102 ± 1 kcal/mol, reaction energy 5 ± 1 kcal/mol  (loss of methane)

* * *

**CC(=O)C[C+](C)CC=O**
1. C=C(CC=O)CC(C)=[OH+]; barrier 1 ± 1 kcal/mol, reaction energy -18 ± 1 kcal/mol  ([1,5] hydrogen shift)

* * *

**C=C(/C=C\C)OCC**
1. C/C=C\C(C)=O.C=C; barrier 49 ± 1 kcal/mol, reaction energy 8 ± 1 kcal/mol  (loss of ethylene)

* * *

**NCSC1N=C(Cl)C/C1=N\O**
1. NC=S.O/N=C1/C=NC(Cl)C1; barrier 39 ± 1 kcal/mol, reaction energy 6 ± 1 kcal/mol
2. C=N.O/N=C1\CC(Cl)=NC1S; barrier 47 ± 1 kcal/mol, reaction energy 23 ± 1 kcal/mol
3. O/N=C1\C[C@]2(Cl)NCS[C@H]1N2; barrier 49 ± 1 kcal/mol, reaction energy -8 ± 1 kcal/mol
4. NCS.O/N=C1/C=NC(Cl)=C1; barrier 52 ± 1 kcal/mol, reaction energy 24 ± 1 kcal/mol
5. N#CC/C(Cl)=N\C=[S+]\CN.[OH-]; barrier 71 ± 2 kcal/mol, reaction energy 63 ± 2 kcal/mol  (loss of hydroxide)

* * *

**CNC(=O)PC(C)(F)Cl**
1. CN/C(O)=P\C(C)(F)Cl; barrier 43 ± 1 kcal/mol, reaction energy 14 ± 1 kcal/mol  ([1,3] hydrogen shift)
2. CNC(=O)/P=C(/C)F.Cl; barrier 44 ± 1 kcal/mol, reaction energy 18 ± 1 kcal/mol  (loss of hydrogen chloride)
3. CNC(=O)C(C)(F)PCl; barrier 48 ± 1 kcal/mol, reaction energy -19 ± 1 kcal/mol
4. C/N=C(/O)PC(C)(F)Cl; barrier 50 ± 1 kcal/mol, reaction energy 15 ± 1 kcal/mol  ([1,3] hydrogen shift)
5. CNC(=O)C(C)(Cl)PF; barrier 53 ± 1 kcal/mol, reaction energy -23 ± 1 kcal/mol
6. C=C(F)PC(=O)NC.Cl; barrier 55 ± 1 kcal/mol, reaction energy 20 ± 1 kcal/mol  (loss of hydrogen chloride)
7. CNC(=O)/P=C(\C)Cl.F; barrier 56 ± 1 kcal/mol, reaction energy 13 ± 1 kcal/mol  (loss of hydrogen fluoride)
8. CNC(=O)/P=C(/C)Cl.F; barrier 57 ± 1 kcal/mol, reaction energy 13 ± 1 kcal/mol  (loss of hydrogen fluoride)
9. CC(F)(P)Cl.CN=C=O; barrier 60 ± 1 kcal/mol, reaction energy 19 ± 1 kcal/mol
10. CN[C@H]1OP1[C@](C)(F)Cl; barrier 60 ± 1 kcal/mol, reaction energy 20 ± 1 kcal/mol

* * *

**CSCC1(O)CC=C1C**
1. C=C/C(C)=C(/O)CSC; barrier 32 ± 1 kcal/mol, reaction energy -8 ± 1 kcal/mol  (ring opening)
2. C=C/C(C)=C(\O)CSC; barrier 44 ± 1 kcal/mol, reaction energy -8 ± 1 kcal/mol  (ring opening)
3. CC1=CCC1=O.[CH2-][SH+]C; barrier 64 ± 1 kcal/mol, reaction energy 68 ± 1 kcal/mol
4. C/C=C(/C)C(=O)CSC; barrier 74 ± 1 kcal/mol, reaction energy -17 ± 1 kcal/mol
5. C/C=C/CC(=O)CSC; barrier 75 ± 1 kcal/mol, reaction energy -16 ± 1 kcal/mol

* * *

**C=C(C)/C=C(/CBr)NCN**
1. C=C(C)CC(=N)CBr.C=N; barrier 46 ± 1 kcal/mol, reaction energy 18 ± 1 kcal/mol
2. C.C=C=C/C(CBr)=N/CN; barrier 84 ± 1 kcal/mol, reaction energy 34 ± 1 kcal/mol  (loss of methane)

* * *

**CCC(N)(Br)NO**
1. CC/C(N)=[NH+]/O.[Br-]; barrier 6 ± 1 kcal/mol, reaction energy -9 ± 1 kcal/mol  (dissociation)
2. Br.CC/C(N)=N/O; barrier 60 ± 1 kcal/mol, reaction energy 3 ± 1 kcal/mol  (loss of hydrogen bromide)

* * *

**CCN(CC)/N=C/CC[SiH2]C**
1. C=C.CC/N=N/CCC[SiH2]C; barrier 58 ± 1 kcal/mol, reaction energy 22 ± 1 kcal/mol  (loss of ethylene)

* * *

**C=CC(Cl)PO**
1. C/C=C\Cl.O=P; barrier 28 ± 1 kcal/mol, reaction energy 25 ± 1 kcal/mol
2. OPC/C=C/Cl; barrier 35 ± 1 kcal/mol, reaction energy 1 ± 1 kcal/mol  ([1,3] shift of a group)
3. C[C@H]1[C@@H](Cl)P1O; barrier 44 ± 1 kcal/mol, reaction energy -3 ± 1 kcal/mol
4. C=C/C=P/O.Cl; barrier 52 ± 1 kcal/mol, reaction energy 9 ± 1 kcal/mol  (loss of hydrogen chloride)
5. OP1CCC1Cl; barrier 53 ± 1 kcal/mol, reaction energy -9 ± 1 kcal/mol
6. OP[C@H]1C[C@@H]1Cl; barrier 62 ± 2 kcal/mol, reaction energy 8 ± 1 kcal/mol